Easiest reactions found, calculated (electronic energies, gas phase; products apart; machine-learned potential)

product, barrier, reaction energy (kcal/mol)

# CC(C)(N)C(=S)C(=O)O
CC1(C)NC1(S)C(=O)O	41.9 ± 0.6	7.6 ± 0.6
CC(C)=N.OC(O)=C=S	52.5 ± 0.6	56.6 ± 0.6
CC1(C)NC(O)(O)C1=S	53.9 ± 0.6	20.2 ± 0.6
CC1(C)NC(=O)C1=S.O	56.0 ± 0.6	17.8 ± 0.6
C=C(C)N.OC(O)=C=S	61.8 ± 0.6	60.4 ± 0.6
CC(C)(N)[C-]1[S+]2OC12O	62.0 ± 2.1	42.7 ± 0.6